Isomers, calculated energies in kJ/mol (electronic energies, gas phase; best shapes found)

CC(=O)C(=O)[SiH2]CN  0
CC1(N)OC[SiH2]C1=O  6 ± 2
CC1(N)OC[SiH]=C1O  111 ± 2

C#CC(N)/C(C)=C/C  0
C=C1NC1/C(C)=C/C  17 ± 2
C=C[C@]1(C)C(=C)[C@@H]1N  18 ± 2
C=C[C@]1(C)C(=C)[C@H]1N  19 ± 2
CC1=C(C)C2[NH2+][C-]2C1  113 ± 2

N#CP([O-])[N+]1=CSC1  0
N#CC1N2CSP1O2  84 ± 2
N#CP1ON2CSC21  200 ± 2
N#CP([O-])C1N2C[S+]12  235 ± 2

C[C@@]1(F)S[C@](C)(F)[C@H]1O  0
C[C@H](F)S[C@@](C)(F)C=O  19 ± 3
C=C(F)[C@H](O)[C@@](C)(F)S  49 ± 3

Br[C@]12CC[C@H](N1)OC2  0
CCC1N=C(Br)CO1  13 ± 2
CC/C=N/C(Br)C=O  41 ± 2
CC/C=N/C(Br)=C\O  42 ± 2
CC/C=N\C(Br)C=O  57 ± 2
C/C=C/N=C(/Br)CO  77 ± 2
C/C=C/OCC(=N)Br  84 ± 2
CCC1=[NH+][C-](Br)CO1  184 ± 2

C=C(N)C(=O)OC  0
CC1(N)COC1=O  10 ± 2
COC1=C(N)CO1  213 ± 2
COC(=C=N)OC  253 ± 2
COC1=[O+][CH-]C1N  401 ± 9